Calculated relative energies of isomers, kcal/mol (gas phase, no zero-point energy; best shapes found; ±0.8 kcal/mol)

CC#CCC(=[NH2+])O[B-](F)(F)F  0
C/C=C1\CC(O[B-](F)(F)F)=[NH+]1  0
CC#CCC(N)(F)OB(F)F  27
CC#C/C=C(\N)[OH+][B-](F)(F)F  32
C/C(F)=C1\CC1(N)OB(F)F  46